Computed reactant, transition state and product (gas phase, no zero-point energy; ±0.7 kcal/mol)

[F-].c1ccc(C2CO2)cc1 → [O-]C(CF)c1ccccc1

Reactant (Å):
C 0.159 -1.027 -0.827
C 0.111 -0.611 -2.155
C -0.250 0.694 -2.482
C -0.576 1.595 -1.471
C -0.527 1.192 -0.140
C -0.152 -0.112 0.183
C -0.054 -0.586 1.586
C 0.631 0.230 2.591
O -0.796 0.182 2.572
H 0.413 -2.045 -0.499
H 0.349 -1.314 -2.943
H -0.290 1.007 -3.518
H -0.871 2.606 -1.720
H -0.798 1.877 0.654
H -0.038 -1.676 1.683
H 1.057 1.183 2.293
H 1.097 -0.259 3.438
F 0.552 -3.277 0.872

Transition state (Å), 13 kcal/mol above it:
C 0.310 -0.898 -0.783
C 0.355 -0.533 -2.123
C -0.248 0.649 -2.554
C -0.885 1.471 -1.630
C -0.935 1.105 -0.287
C -0.351 -0.083 0.139
C -0.412 -0.484 1.584
C 0.800 -0.382 2.358
O -0.732 0.511 2.508
H 0.828 -1.773 -0.408
H 0.875 -1.161 -2.835
H -0.204 0.934 -3.597
H -1.337 2.400 -1.956
H -1.403 1.734 0.459
H -0.960 -1.426 1.700
H 1.494 0.397 2.113
H 0.867 -0.901 3.293
F 2.087 -1.690 1.628

Product (Å), at -7 kcal/mol:
C 0.241 -0.954 -0.798
C 0.295 -0.577 -2.136
C -0.216 0.655 -2.538
C -0.785 1.501 -1.589
C -0.837 1.118 -0.251
C -0.319 -0.107 0.163
C -0.400 -0.456 1.657
C 1.015 -0.488 2.245
O -1.116 0.414 2.385
H 0.642 -1.911 -0.488
H 0.736 -1.243 -2.868
H -0.174 0.949 -3.580
H -1.191 2.457 -1.897
H -1.279 1.727 0.529
H -0.765 -1.516 1.686
H 1.490 0.482 2.101
H 0.932 -0.714 3.307
F 1.883 -1.464 1.682

Bond lengths, start to saddle to product (Å; atoms in order): C8–O9 1.43, 1.78, 2.32; C8–F18 3.91, 1.98, 1.42